[4+2] cycloaddition: 12 computed examples (gas phase, no zero-point energy; relative to separate molecules; closed-shell steps only; machine-learned potential)

(barrier, reaction energy; eV)
CC1=CC1N=N.SC1=CC=CC1 → C[C@@]12[C@@H]([C@@H]3C=C[C@@]1(S)C3)[C@@H]2N=N: 0.49 ± 0.04, -1.67 ± 0.04
C=C1CPC1=S.CC(Cl)/C=C/O → C[C@@H](Cl)[C@H]1SC2=C(CP2)C[C@@H]1O: 0.52 ± 0.04, -1.86 ± 0.04
Fc1nccn1Br.O=CCC(=S)Cl → O=CC[C@@]1(Cl)S[C@]2(F)N=C[C@H]1N2Br: 0.69 ± 0.04, -0.53 ± 0.04
C#C/C=C1/CN1.CC1N=C1Br → C[C@@H]1N2[C@]3(C=C=C[C@]12Br)CN3: 1.10 ± 0.03, -1.17 ± 0.03
C#Cc1cnn[nH]1.CCC1C2=C1C2 → CC[C@@H]1[C@]23C[C@]12C=C=C1NN=N[C@H]13: 0.26 ± 0.04, -2.29 ± 0.04
C/C=C/CC=O.C=C1C2=NC12Br → C[C@@H]1CC2=C3N([C@H]1CC=O)[C@]23Br: 1.47 ± 0.09, 0.53 ± 0.04
CNCC1=CC1.S=C1C=C1 → CNC[C@@]12C[C@@H]1[C@H]1C=C1S2: 0.39 ± 0.03, -1.83 ± 0.03
C=C1CPC1=S.CC(Cl)/C=C/O → C[C@@H](Cl)[C@@H]1SC2=C(CP2)C[C@H]1O: 0.57 ± 0.04, -1.77 ± 0.04
CCC1=CN1C.O=Cc1nonc1Cl → CC[C@@]12OC=C3C(Cl)=NON3[C@@H]1N2C: 0.40 ± 0.04, -1.81 ± 0.04
C#C/C=C1/CN1.CC1N=C1Br → C[C@@H]1N2C=C=C[C@@]3(CN3)[C@]12Br: 1.36 ± 0.03, -1.18 ± 0.03
O=C/C=C\F.O=C1C=NC1 → O=C[C@@H]1OC2=CN(C2)[C@@H]1F: 3.02 ± 0.03, 2.55 ± 0.03
CC#CC1CO1.CC(=N)/N=C\O → CC1=N[C@@H](O)C(C)=C([C@H]2CO2)N1: 1.34 ± 0.04, -2.02 ± 0.04